Isomers, calculated energies in kJ/mol (gas phase, electronic energies; best shapes found; machine-learned potential, ±3 kJ/mol)

BC[C@]1(F)OCCC[C@H]1C < BCC(=O)C(C)CCCF < B/C=C(\F)OCCCCC
0, 36, 66

CC1(C)NCC(=O)N=C1[SiH3] < CC1(C)NCC(=O)NC1=[SiH2] < C[C@]12C[C@@]1([SiH3])N=C(O)CN2
0, 32, 40